Isomers by computed energy, kcal/mol (gas phase, no zero-point energy; best shapes found; machine-learned potential, ±0.6 kcal/mol)

CC(=S)BS  0.0
BSC(C)=S  9.4
CC1=[S+]S[BH2-]1  18.0
CC12[BH2-][S+]1S2  24.7
C=C1[BH2-][SH+]S1  30.6

O=C1CSN1[SiH](O)CF  0.0
C[SiH](F)ON1SCC1=O  9.0
FC[Si@H]1O[C@@H]2CSN2O1  49.8
O/C(C=S)=N\O[SiH2]CF  66.8
O=C1CSN1O[SiH2]CF  76.4
O=C(C[S-])[N+](=O)[SiH2]CF  104.2